[1,3] hydrogen shift, calculated (gas phase, no zero-point energy; closed-shell steps only; from a machine-learned potential, ±2 kJ/mol)

(barrier, reaction energy; kJ/mol)
C1CC2=NC(CCO2)N1>>C1=C2NC(CCO2)NC1  234  -10
CC(=O)C/C=C/C=N\N(C)C>>C\C(O)=C/C=C/C=N\N(C)C  263  18
C[C@](N)(O)[C@@H](N)S>>CC([NH3+])(O)[C-](N)S  267  234
C=C/C=N/CCO>>C=C=CNCCO  308  90
CNC1=C(N)NCC1>>CNC1=C([NH3+])[N-]CC1  286  194
N=C/C=C/CN>>NC=C=CCN  294  80
COC(N)=C=C(C)Cl>>COC(=N)/C=C(/C)Cl  178  -105
CC(C)/C=C/C=N>>CC(C)C=C=CN  295  79
C[BH2-]O[N+](=O)CBr>>C[BH2-]O/[N+](O)=C\Br  282  18
C[Si]1(S)OCONC1=S>>C[Si]1(S)OCON=C1S  139  15
N=C/C=C/CF>>N=CC/C=C/F  330  12
C=C(F)[SiH2]/C=C/NC>>C=C(F)[SiH2]C/C=N/C  263  0
C=C(NC)C(=O)SC>>C/N=C(/C)C(=O)SC  283  12
CCC(=N)CBr>>C/C=C(/N)CBr  371  7
CC(C=O)C1=NCC1>>C/C(=C\O)C1=NCC1  285  4
CS/C=C\C=N\P(C)C>>CSC=C=CNP(C)C  293  68
O/N=C/C=C/CCl>>ONC=C=CCCl  322  128
O=C(PO)C(=S)N=C=S>>O/P=C(/O)C(=S)N=C=S  228  16
NC1CCN1C1=NC1>>NC1CCN1C1=CN1  239  151
COC/C(S)=C(\N)SC>>COCC(S)C(=N)SC  247  -16
CNC(=C=C1CN1)CNO>>C/N=C(/C=C1/CN1)CNO  200  -76
CCC(N)(N)SC>>C[CH-]C(N)([NH3+])SC  341  335
NNCCC(=O)Cl>>NNC/C=C(\O)Cl  337  59
CCC(=N)CCO>>C/C=C(\N)CCO  315  18
C=CSC(CC)[Si](C)(C)N>>C=CS[C@H](CC)[Si@@]([CH2-])(C)[NH3+]  285  228